Calculated barriers (gas phase, no zero-point energy; relative to separate molecules; from a machine-learned potential)

From C=C(C#N)SC.SN1C=C1
→ C=C(SC)C(=N)SN1C=C1: barrier 48.9 ± 0.7 kcal/mol


From BCN(C)C(F)(SN)C(=O)Cl
→ CN1CBO[C@@H](Cl)[C@]1(F)SN: barrier 16.4 ± 0.8 kcal/mol
→ BCN=C.NS/C(F)=C(\O)Cl: barrier 61.4 ± 0.8 kcal/mol
→ BCN=C.NS/C(F)=C(/O)Cl: barrier 70.8 ± 0.8 kcal/mol


From C/C=C\C(N)=N/C(C)C
→ CC/C=C(/N)N=C(C)C: barrier 43.7 ± 0.6 kcal/mol
→ C=CC.CC(C)N=C=N: barrier 79.8 ± 0.6 kcal/mol


From CN1[C@@H](Br)C[C@@]1(C)N
→ C/N=C/CC(C)=[NH2+].[Br-]: barrier 11.6 ± 0.6 kcal/mol
→ CNC(Br)CC(C)=N: barrier 59.7 ± 0.6 kcal/mol
→ CC1=CC(Br)N1C.N: barrier 73.2 ± 0.6 kcal/mol
→ C=C1CC(Br)N1C.N: barrier 76.8 ± 0.6 kcal/mol


From CCCCN=C=NC
→ C=CCC.CNC#N: barrier 50.8 ± 0.6 kcal/mol
→ C=CC.C=N/C=N/C: barrier 61.7 ± 0.6 kcal/mol
→ C=CCC.CN=C=N: barrier 75.5 ± 0.6 kcal/mol
→ C/N=C1\CCCCN1: barrier 92.6 ± 0.6 kcal/mol


From CC(C)(F)C[C@@H]1S[C@@H]2CO[C@H]12
→ CC(C)(F)C/C=C/OCC=S: barrier 46.6 ± 2.1 kcal/mol
→ CC(C)(F)C/C=C\OCC=S: barrier 56.2 ± 2.1 kcal/mol
→ C=O.CC(C)(F)CC1C=CS1: barrier 68.4 ± 0.8 kcal/mol


From C=C(CO)C1(SN)CO1
→ C=C(CO)[C-]1CO[S+]1N: barrier 44.4 ± 0.6 kcal/mol
→ C=C([C]SN)CO.C=O: barrier 46.3 ± 0.6 kcal/mol
→ C[C@@]1([C@]2(SN)CO2)CO1: barrier 70.3 ± 0.6 kcal/mol
→ C=CC1(SN)CO1.C=O: barrier 94.8 ± 0.6 kcal/mol


From C=CN/N=C/O.NC1=COOO1
→ C=CNN[C@@H](O)[C@@H]1OOOC1=N: barrier 17.6 ± 0.8 kcal/mol